Loss of hydrogen sulfide: 12 computed examples (electronic energies, gas phase; products apart; closed-shell steps only; machine-learned potential)

(reaction energy, barrier; kcal/mol)
CCO[C@](C)(F)[C@](N)(O)S → CCOC(C)(F)C(N)=O.S: -4.3 ± 0.7, 33.2 ± 0.7
C/C=C(/OC)C(F)S → C=C/C(=C\F)OC.S: 21.7 ± 0.6, 63.0 ± 0.6
CCC1(C(=N)S)COC1 → CCC1(C#N)COC1.S: 6.5 ± 0.6, 53.6 ± 0.6
CCC(S)(Br)OCC(C)=S → C/C=C(/Br)OCC(C)=S.S: 22.2 ± 0.7, 61.9 ± 0.7
ONC1(S)CCNC1 → O/N=C1\CCNC1.S: 7.9 ± 0.6, 43.5 ± 0.6
N[C@H]1C=CC[C@]1(S)Br → NC1C=CC=C1Br.S: 18.4 ± 0.6, 67.5 ± 0.6
C/C=C(\C(C)(C)S)C1(C)CC1 → C=CC(=C(C)C)C1(C)CC1.S: 13.9 ± 0.8, 50.4 ± 0.8
C=CC/C(=C/C)SS → C=CCC(=S)C=C.S: 22.2 ± 0.6, 52.1 ± 0.6
CC(N)(S)C(=O)Cl → C=C(N)C(=O)Cl.S: 16.8 ± 0.5, 52.0 ± 2.1
N/C(=C/F)C(N)S → N=C/C(N)=C\F.S: 12.1 ± 0.5, 45.5 ± 0.5
C[SiH2]CCCS → C=CC[SiH2]C.S: 19.5 ± 0.4, 71.0 ± 0.5
C/C(=C\CS)C(C)C → C=CC(=C)C(C)C.S: 19.2 ± 0.6, 52.3 ± 0.6